Calculated barriers for different R in [R]c1ccccn1 with methanethiol (addition) (gas phase, electronic energies; relative to separate molecules; lowest routes found; ±0.03 eV)

R = dihydroxyboryl: CS.OB(O)c1ccccn1 → CSC1C=CCC(B(O)O)=N1

| R | barrier (eV) | reaction energy (eV) |
|---|---|---|
| methylthio | 1.71 | 0.20 |
| chloromethyl | 1.77 | 0.32 |
| chloro | 1.78 | 0.24 |
| dihydroxyboryl | 1.84 | 0.41 |
| carbamoyl | 1.85 | 0.42 |